Computed reactions and barriers (gas phase, no zero-point energy; reactants and products apart; closed-shell steps only)

C/C=C(C)/N=[N:1]\[CH3:2]>>C/C=C(\C)[N-][NH+:1]=[CH2:2]
broken C2–H3; formed N1–H3
activation energy 2.72 ± 0.02 eV, energy change +0.34 ± 0.02 eV

CC1=NC(C)C(C=[CH2:1])=C1[OH:2]>>CC1=NC(C)/C(=C/[CH3:1])C1=[O:2]
broken O2–H3; formed C1–H3
activation energy 1.12 ± 0.03 eV, energy change -0.31 ± 0.03 eV

CCN(C)[C:1](C(SC)[SiH3:3])=[S:2]>>CCN(C)[C@@H:1]1[C@H](SC)[SiH2:3][S:2]1
broken Si3–H4; formed C1–H4, S2–Si3
activation energy 2.49 ± 0.03 eV, energy change -0.22 ± 0.03 eV

CCN(C)C(=S)[CH:1]([SiH3:2])[S:3]C>>CCN(C)/C([S-])=[CH:1]/[SiH2:2][SH+:3]C
broken C1–S3, Si2–H4; formed Si2–S3, S3–H4
activation energy 2.89 ± 0.09 eV, energy change +0.76 ± 0.03 eV

CCN(C)[C:1](=[S:2])[CH:3](SC)[SiH3:4]>>CCN(C)[C:1][S:2][SiH2:4][CH2:3]SC
broken C1–C3, Si4–H5; formed S2–Si4, C3–H5
activation energy 3.26 ± 0.03 eV, energy change +0.64 ± 0.03 eV

CC[N:1]([CH3:2])[C:3](=S)C([SiH3])SC>>CC[N:1]=[CH2:2].CSC([SiH3])[CH:3]=S
broken N1–C3, C2–H4; formed C3–H4
activation energy 3.72 ± 0.03 eV, energy change +1.66 ± 0.03 eV

CSC([SiH3])C(=S)[N:3](C)[CH2:2][CH3:1]>>CSC([SiH3])C(=S)[NH:3]C.[CH2:1]=[CH2:2]
broken C1–H4, C2–N3; formed N3–H4
activation energy 3.75 ± 0.03 eV, energy change +0.78 ± 0.03 eV

C1=C(C2O[PH:1]2)C1.C[C:2](N1SS1)=[O:3]>>C[C@@H:2](N1SS1)[O:3][P:1]1O[C@H]1C1=CC1
broken P1–H4; formed P1–O3, H4–C2
activation energy 1.38 ± 0.04 eV, energy change -1.23 ± 0.04 eV

C1OC12C([SH:3])=[N:4]2.F[C:1](C1CC1)=[S:2]>>F[C@@H:1](C1CC1)[S:2][N:4]1C(=[S:3])[C@]12CO2
broken S3–H5; formed C1–H5, S2–N4
activation energy 1.51 ± 0.04 eV, energy change -0.29 ± 0.04 eV

FC(=[S:1])[CH:2]1CC1.S[C:3]1=[N:4]C12CO2>>FC([S:1][N:4]1[C@@]2(CO2)[C@@H:3]1S)=[C:2]1CC1
broken C2–H5; formed S1–N4, H5–C3
activation energy 1.75 ± 0.04 eV, energy change +0.36 ± 0.04 eV

C=C(C([PH2:1])=[S:2])C1CC1>>C=C(C(=[PH:1])[SH:2])C1CC1
broken P1–H3; formed S2–H3
activation energy 1.47 ± 0.03 eV, energy change +0.01 ± 0.02 eV

C1CC1C(C([PH2:2])=[S:3])=[CH2:1]>>C1CC1/C(=C1/[PH:2][S:3]1)[CH3:1]
broken P2–H4; formed C1–H4, P2–S3
activation energy 1.99 ± 0.09 eV, energy change -0.53 ± 0.02 eV